Loss of isocyanic acid: 4 computed examples (gas phase, electronic energies; products apart; closed-shell steps only; machine-learned potential, ±0.6 kcal/mol)

(barrier, reaction energy; kcal/mol)
CCOC(C)OC#N → C=COCC.N=C=O: 27, -2
CN(N=C=O)OCSCCCl → C=NOCSCCCl.N=C=O: 45, -15
C=C(C)NNC=O → CC(C)=N.N=C=O: 59, -20
CN(C)CC#CC(N)=O → C#CCN(C)C.N=C=O: 72, 15